Calculated relative energies of isomers, eV (gas phase, electronic energies; best shapes found; ±0.02 eV)

CN/C(O)=N\O < CN/C(O)=[NH+]\[O-] < CNC(O)N=O < CNO/N=C\O
0.00, 0.81, 1.00, 1.65

NC1=NOC(=S)NC1 < N/C(CN=C=S)=N/O < NC1=NOC(S)=NC1 < N=C1CN=C(S)ON1 < N[C@H]1C=N[C@]2(S)ON12
0.00, 0.17, 0.24, 0.70, 1.27